Calculated reactions and barriers (gas phase, no zero-point energy; reactants and products apart; closed-shell steps only; machine-learned potential, ±0.03 eV)

CC[S:1][C:2](C)(NN)[CH2:3][F:4]>>CC[S:1][CH2:3][C:2](C)(NN)[F:4]
broken S1–C2, C3–F4; formed S1–C3, C2–F4
Ea = 2.02 eV; ΔE = -0.43 eV

CC[S:1][C:2](CF)(NN)[CH3:3]>>CC[SH:1].NN[C:2](CF)=[CH2:3]
broken S1–C2, C3–H4; formed S1–H4
Ea = 2.25 eV; ΔE = 0.99 eV

CCS[C:1](CF)([CH3:2])[NH:3]N>>CCS[C:1](CF)=[CH2:2].N[NH2:3]
broken C1–N3, C2–H4; formed N3–H4
Ea = 3.09 eV; ΔE = 1.00 eV

CCS[C:1](C)([CH2:2]F)[NH:3]N>>CCS/[C:1](C)=[CH:2]/F.N[NH2:3]
broken C1–N3, C2–H4; formed N3–H4
Ea = 3.24 eV; ΔE = 0.88 eV

CCS[C:1](CF)([CH3:2])[NH:3]N>>CCS/[C:1](CF)=[N:3]\N.[CH4:2]
broken C1–C2, N3–H4; formed C2–H4
Ea = 4.96 eV; ΔE = 0.28 eV

* * *

C/C(C(=O)O)=[NH+:1]/[B-:2](F)(F)[F:3]>>C/C(C(=O)O)=[N:1]/[B:2](F)F.[FH:3]
broken N1–H4, B2–F3; formed H4–F3
Ea = 1.76 eV; ΔE = 1.35 eV

C/[C:1](=[NH+]/[B-](F)(F)F)[C:2](=O)[OH:3]>>C[C:1](N[B-](F)(F)F)([C:2]#[O+])[OH:3]
broken C2–O3; formed C1–O3
Ea = 2.20 eV; ΔE = 1.75 eV

C/C(=[NH+]/[B-:3](F)(F)[F:4])[C:1](=O)[OH:2]>>C/C(=[NH+]/[B-:3](F)(F)[OH:2])[C:1](=O)[F:4]
broken C1–O2, B3–F4; formed C1–F4, O2–B3
Ea = 2.87 eV; ΔE = 0.79 eV

C/[C:1](=[NH+]/[B-](F)(F)F)[C:2](=O)[OH:3]>>C/[CH:1]=[NH+]/[B-](F)(F)F.O=[C:2]=[O:3]
broken C1–C2, O3–H4; formed C1–H4
Ea = 3.08 eV; ΔE = -0.43 eV

* * *

C[B:2]1NC[CH:3]1C.O=C(CCO)[SH:1]>>C[B:2](NC[CH2:3]C)[S:1]C(=O)CCO
broken S1–H4, B2–C3; formed S1–B2, H4–C3
Ea = 1.58 eV; ΔE = -1.80 eV

* * *

C([OH:1])#[C:2]CC/C=N/[OH:3]>>C(=[O:1])=[CH:2]CC/C=N/[OH:3]
broken O1–H4, O3–H5; formed C2–H5, O3–H4
Ea = 2.23 eV; ΔE = -1.28 eV

* * *

CSS[NH:1][CH:2]=S.OCC(CO)[OH:3]>>CSS[NH2+:1][CH:2]([S-])[O:3]C(CO)CO
broken O3–H4; formed N1–H4, C2–O3
Ea = 2.04 eV; ΔE = 0.86 eV

* * *

NO/[CH:4]=C/[CH2:3][S:2][CH3:1]>>NO[CH2:4]C=[CH2:3].[CH2:1]=[S:2]
broken C1–H5, S2–C3; formed C4–H5
Ea = 2.03 eV; ΔE = 1.31 eV